Calculated relative energies of isomers, kcal/mol (gas phase, no zero-point energy; best shapes found; machine-learned potential)

isomer,energy
CC1CCCN=P1(C)F,0.0
C=NP(C)C(C)CCF,46.7 ± 0.6
CC1CC[CH-]N[P+]1(C)F,56.8 ± 0.7
CC1CCCN(F)P1C,67.3 ± 0.6
C=PC(C)CCCNF,99.7 ± 0.6

---

isomer,energy
C/N=C1/CC(C)S1,0.0
CN=C=CC(C)S,19.8 ± 0.5
CN[C][C@H]1S[C@H]1C,36.5 ± 0.5
C[NH+]=C=CC(C)[S-],55.8 ± 0.5
C[N+]#CCC(C)[S-],56.1 ± 2.1

---

isomer,energy
C=C(C)C(=C)C(=C)C=O,0.0
C=C1COCC(=C)C1=C,4.7 ± 0.4
C=C1COCC2=C1CC2,12.4 ± 0.4
C=C1COC[C@@]23C[C@]12C3,30.2 ± 0.4

---

isomer,energy
N=CC(=N)CC(=O)Cl,0.0
O=C(Cl)CC1=CNN1,41.0 ± 0.6
O=C(Cl)CC1=[NH+][N-]C1,58.8 ± 0.6
O=C(Cl)CC1C=[NH+][N-]1,59.2 ± 0.6
O[C@]1(Cl)CC2=NN[C@@H]21,76.2 ± 0.6

---

isomer,energy
O/N=C1/C(CCl)=NC1S,0.0
ON=C=C(CCl)NC=S,0.8 ± 0.6
ON=C=C(CCl)/N=C/S,8.1 ± 0.6

---

isomer,energy
C=C1C[SiH](C)N=CO1,0.0
[C-]#[N+]CC(=O)C[SiH2]C,31.2 ± 0.6
C=C(C[SiH2]C)OC#N,37.8 ± 0.6

---

isomer,energy
C=C(C=O)CC(=O)F,0.0
O=CC1=CC(F)OC1,14.0 ± 0.6
C=C(C=O)C(=O)CF,20.5 ± 0.6
O=C/C=C(/C=O)CF,22.1 ± 0.6
C=C(C=O)[C@H]1O[C@H]1F,36.5 ± 0.6

---

isomer,energy
C=NC[C@@H](C)[C@@H](CN)OC,0.0
C=C(CNC)C(CN)OC,5.3 ± 0.7
CO[C@H](CN)[C@]1(C)CN1C,12.5 ± 0.7

---

isomer,energy
CC/C(CF)=C1\N=C(S)[SiH2]1,0.0
CC/C(=C/F)C1=NC(S)[SiH2]1,4.1 ± 0.7
CC/C(=C/F)C(=N)[SiH2]C=S,4.4 ± 0.7
CC/C(=C1/N=C[SiH2]1)C(F)S,7.8 ± 0.7
CC/C(=C/F)C1=[NH+]C([S-])[SiH2]1,24.9 ± 0.7
CC/C(=C/F)C(=[SiH2])/N=C/S,25.3 ± 0.7
CC/C(CF)=C1\N2[C@H](S)[Si@H]12,27.4 ± 0.7

---

isomer,energy
C#C/C=C(\Cl)C(=O)CC,0.0
C#C/C=C(Cl)/C(O)=C/C,8.9 ± 0.6
CCC1=C(Cl)C=C=CO1,22.7 ± 0.7
C=C=C[C@]1(Cl)C(=O)[C@@H]1C,28.9 ± 0.6